Easiest reactions found, calculated (gas phase, no zero-point energy; products apart; from a machine-learned potential)

Reactions of C=CP(/C=C/C)CS
1. C=C[PH]1(/C=C/C)CS1; reaction energy 88 ± 2 kJ/mol; activation energy 153 ± 2 kJ/mol
2. C=C/P=C/CC.C=S; reaction energy 124 ± 2 kJ/mol; activation energy 158 ± 2 kJ/mol
3. C=C[C@@H]1[C@H](C)P1CS; reaction energy 3 ± 2 kJ/mol; activation energy 207 ± 2 kJ/mol
4. C[CH-]C=P12C[S+]1C2C; reaction energy -36 ± 2 kJ/mol; activation energy 213 ± 9 kJ/mol
5. C=CP1CSC(C)C1; reaction energy -83 ± 2 kJ/mol; activation energy 223 ± 2 kJ/mol
6. C/C=C/P1CCSC1; reaction energy -90 ± 2 kJ/mol; activation energy 233 ± 2 kJ/mol
7. C#C.CC/C=P/CS; reaction energy 181 ± 2 kJ/mol; activation energy 284 ± 2 kJ/mol  (loss of acetylene)
Reactions of OCC1(Cl)C=C1O
1. Cl.O=C1C=C1CO; reaction energy 22 ± 2 kJ/mol; activation energy 51 ± 2 kJ/mol  (loss of hydrogen chloride)
2. C=O.OC1=C(Cl)C1; reaction energy 130 ± 2 kJ/mol; activation energy 201 ± 2 kJ/mol  (loss of formaldehyde)
3. O[C@@]12C[C@]1(Cl)CO2; reaction energy -24 ± 2 kJ/mol; activation energy 234 ± 2 kJ/mol
4. O=C=CC(Cl)CO; reaction energy -149 ± 2 kJ/mol; activation energy 266 ± 2 kJ/mol
Reactions of C[C@@]1(Br)O[C@@H]1C#N
1. CC(=O)C(Br)C#N; reaction energy -94 ± 2 kJ/mol; activation energy 185 ± 2 kJ/mol
2. C/C(Br)=[O+]\[CH-]C#N; reaction energy 163 ± 2 kJ/mol; activation energy 212 ± 9 kJ/mol  (ring opening)
3. CC(Br)C(=O)C#N; reaction energy -83 ± 2 kJ/mol; activation energy 249 ± 9 kJ/mol
4. Br.C=C1OC1C#N; reaction energy 125 ± 2 kJ/mol; activation energy 250 ± 2 kJ/mol  (loss of hydrogen bromide)
5. C=C(Br)C(O)C#N; reaction energy -32 ± 2 kJ/mol; activation energy 270 ± 2 kJ/mol